Calculated reaction energies (electronic energies, gas phase; relative to separate molecules; products apart, ions in contact; closed-shell steps only)

Reactant: O=C1C2=CCC(=S)N12
Product: O=C=[N+]1[C-]=CCC1=S
Reaction energy: 54 ± 2 kJ/mol

Reactant: O=C1C2=CCC(=S)N12
Product: O=C1N=C1/C=C\C=S
Reaction energy: -49 ± 3 kJ/mol

* * *

Reactant: N=CC=C=C=S
Product: C#CC=S.C#N
Reaction energy: 67 ± 2 kJ/mol

Reactant: N=CC=C=C=S
Product: C1#CSNC=C1
Reaction energy: 154 ± 2 kJ/mol

* * *

Reactant: FC(=S)C[SiH3].O=NCS
Product: C=C(F)SON([SiH3])CS
Reaction energy: -35 ± 3 kJ/mol

Reactant: FC(=S)C[SiH3].O=NCS
Product: F/C(=C\[SiH3])SONCS
Reaction energy: -4 ± 3 kJ/mol

Reactant: FC(=S)C[SiH3].O=NCS
Product: F/C(=C/[SiH3])SONCS
Reaction energy: -3 ± 3 kJ/mol

Reactant: FC(=S)C[SiH3].O=NCS
Product: FC(S)(C[SiH3])O/N=C\S
Reaction energy: -135 ± 3 kJ/mol

* * *

Reactant: [O-]/C(Cl)=C\C(F)F
Product: F.O=C(Cl)/C=[C-]/F
Reaction energy: 96 ± 2 kJ/mol

* * *

Reactant: CC/C(CCNS)=N/O
Product: CC/C(CCNS)=[NH+]/[O-]
Reaction energy: 42 ± 3 kJ/mol

Reactant: CC/C(CCNS)=N/O
Product: C=C(CC)NO.C=NS
Reaction energy: 144 ± 3 kJ/mol

Reactant: CC/C(CCNS)=N/O
Product: CCC#[N+][O-].CCNS
Reaction energy: 135 ± 3 kJ/mol

Reactant: CC/C(CCNS)=N/O
Product: C=C(CC)N=O.CNS
Reaction energy: 163 ± 3 kJ/mol

Reactant: CC/C(CCNS)=N/O
Product: C=NS.CC/C(C)=N/O
Reaction energy: 76 ± 3 kJ/mol

* * *

Reactant: CC(=O)CN1NS1.COC(=O)CBr
Product: CO[C@@](O)(CBr)[C@H](C(C)=O)N1NS1
Reaction energy: -8 ± 4 kJ/mol